S=C=NCC1CCC1 with 13 partners: lowest calculated barriers found (electronic energies, gas phase; reactants and products apart; closed-shell steps only)

| partner | products | barrier (kJ/mol) | reaction energy (kJ/mol) |
|---|---|---|---|
| hydroxyborane | OBN(C=S)CC1CCC1 | 60 ± 3 | -190 ± 3 |
| hydrogen bromide | S=C(Br)NCC1CCC1 | 76 ± 3 | -40 ± 3 |
| 2-methoxybutadiene | C=C/C(C/C([S-])=N/CC1CCC1)=[O+]/C | 102 ± 4 | +93 ± 4 |
| formonitrile oxide | [O-]/N=C\N(C#[S+])CC1CCC1 | 108 ± 4 | +95 ± 9 |
| formic acid | O=CO/C(S)=N\CC1CCC1 | 110 ± 3 | +36 ± 3 |
| methanethiol | CS/C(S)=N\CC1CCC1 | 130 ± 3 | -14 ± 3 |
| vinyl alcohol | CC(O)C(=S)/N=C\C1CCC1 | 158 ± 3 | -50 ± 3 |
| silane | [SiH3]N(C=S)CC1CCC1 | 160 ± 3 | -130 ± 3 |
| ammonia | N/C(S)=N\CC1CCC1 | 163 ± 3 | -9 ± 3 |
| boron trifluoride | CC1(F)CCC1.N#CSB(F)F | 244 ± 4 | +166 ± 4 |
| hydrazine | CCCC(CN=C=S)NN | 315 ± 9 | -99 ± 3 |
| trimethylphosphine | CP(C)C/C(S)=N\CC1CCC1 | 320 ± 4 | -6 ± 4 |
| methyl vinyl ether | COCCC1(CN=C=S)CCC1 | 392 ± 4 | -93 ± 4 |